Calculated start, saddle point and product (gas phase, electronic energies; ±0.03 eV)

CON1COC2=C(Br)C1C2 → C=NOC.O=C1CC=C1Br (retro-[4+2] cycloaddition)

18
reactant, positions in Å
C -1.89 -1.36 1.14
O -1.12 -0.18 1.01
N -0.31 -0.31 -0.16
C -0.62 0.75 -1.09
O 0.31 1.97 -1.07
C 1.40 1.43 -0.48
C 1.41 1.05 0.84
Br 0.69 1.97 2.28
C 1.13 -0.35 0.30
C 1.90 0.07 -0.97
H -2.57 -1.48 0.29
H -2.46 -1.23 2.05
H -1.25 -2.24 1.22
H -0.53 0.38 -2.11
H -1.61 1.13 -0.87
H 1.31 -1.27 0.85
H 2.97 -0.06 -0.90
H 1.51 -0.31 -1.91

18
transition state, 0.09 eV above the reactant
C -1.89 -1.37 1.16
O -1.15 -0.17 1.02
N -0.35 -0.28 -0.14
C -0.70 0.64 -1.09
O 0.45 2.08 -1.11
C 1.39 1.45 -0.49
C 1.41 1.04 0.83
Br 0.68 1.95 2.29
C 1.14 -0.33 0.30
C 1.89 0.08 -0.98
H -2.57 -1.51 0.32
H -2.45 -1.26 2.09
H -1.22 -2.23 1.23
H -0.46 0.38 -2.11
H -1.65 1.13 -0.90
H 1.28 -1.26 0.84
H 2.96 -0.07 -0.91
H 1.50 -0.31 -1.92

18
product, -2.25 eV relative to the reactant
C -1.60 -1.51 1.13
O -1.79 -0.25 0.50
N -1.43 -0.37 -0.85
C -1.62 0.72 -1.46
O 1.15 2.30 -1.18
C 1.40 1.35 -0.49
C 1.26 0.98 0.95
Br 0.56 1.88 2.41
C 1.82 -0.23 0.76
C 2.03 -0.05 -0.74
H -2.22 -2.27 0.66
H -1.89 -1.36 2.16
H -0.56 -1.81 1.08
H -1.36 0.74 -2.51
H -2.01 1.61 -0.97
H 2.04 -1.04 1.43
H 3.06 -0.03 -1.08
H 1.42 -0.69 -1.38

Changing bonds at start, saddle and product (Å; atoms numbered as listed): N3-C9 1.51, 1.55, 3.62; C4-O5 1.54, 1.85, 3.20